Computed activation energies (gas phase, no zero-point energy; relative to separate molecules; closed-shell steps only)

# O=C(Cl)/C(Cl)=N\S
→ O/C(Cl)=C(\Cl)N=S: barrier 200 ± 9 kJ/mol
→ O=C(Cl)/C(Cl)=[NH+]\[S-]: barrier 219 ± 2 kJ/mol

* * *

# C/C=C1\C(=O)N1CO
→ C=O.CCC1=NC1=O: barrier 154 ± 2 kJ/mol
→ C/C=C1/NC1=O.C=O: barrier 236 ± 2 kJ/mol

* * *

# C/C=C(\Br)C(C)(F)C(C)(C)N
→ C=C(C)N.CC/C(Br)=C(\C)F: barrier 258 ± 3 kJ/mol
→ C=C(C)C(C)(F)/C(Br)=C/C.N: barrier 317 ± 3 kJ/mol
→ C/C=C(\Br)[C@](C)(F)[C@H](C)CN: barrier 497 ± 3 kJ/mol

* * *

# CC(Cl)OC(=O)C(=S)C(=O)Cl
→ C[C@H](Cl)OC(=O)[C@]1(Cl)SC1=O: barrier 121 ± 3 kJ/mol
→ CC(=O)Cl.O=C=C(S)C(=O)Cl: barrier 184 ± 3 kJ/mol
→ CC=O.O=C(Cl)C(=S)C(=O)Cl: barrier 185 ± 3 kJ/mol
→ C=CCl.O=C(O)C(=S)C(=O)Cl: barrier 219 ± 3 kJ/mol
→ C=COC(=O)C(=S)C(=O)Cl.Cl: barrier 232 ± 3 kJ/mol
→ O=C(Cl)C(=S)C(=O)OCCCl: barrier 344 ± 3 kJ/mol

* * *

# CC#CC1=C(ON)SNSC1
→ CC#CC1(N)CSNSC1=O: barrier 99 ± 9 kJ/mol
→ C=C(C#CC)C(=S)ON.N=S: barrier 160 ± 3 kJ/mol
→ CC#CC1CSN[S+]=C1O[NH-]: barrier 243 ± 3 kJ/mol

* * *

# C=C(C)[C@]1(C=O)[C@H](C)[C@H]2CN21
→ C=C(C)/C(=C/O)[C@H](C)[C@H]1C=N1: barrier 200 ± 3 kJ/mol
→ C=CC1CN1C(C=O)=C(C)C: barrier 206 ± 3 kJ/mol
→ C=C(C)[C@@]1(C=O)N=CC[C@H]1C: barrier 271 ± 9 kJ/mol

* * *

# C[C@H]1SCC2=NOSN[C@@]21F
→ CC1SCC2=NOSN=C21.F: barrier 225 ± 3 kJ/mol
→ CC1SCC(N=O)=C1F.N=S: barrier 242 ± 4 kJ/mol
→ C[C@H]1SC[C@@H](N=O)[C@]1(F)N=S: barrier 316 ± 3 kJ/mol
→ C=C1NOSNC1(F)C(C)=S: barrier 336 ± 9 kJ/mol
→ C=CC1(F)NSON=C1CS: barrier 366 ± 3 kJ/mol

* * *

# CC=C=NC1(O)CN=C=NC1
→ CCC#N.O=C1CN=C=NC1: barrier 100 ± 3 kJ/mol
→ C=C(O)N=C=CC.C=NC#N: barrier 147 ± 3 kJ/mol
→ CC=C=N.O=C1CN=C=NC1: barrier 195 ± 3 kJ/mol
→ CC=C=NC1=CN=C=NC1.O: barrier 317 ± 3 kJ/mol
→ CC=C=NC(=O)CN=C=NC: barrier 349 ± 3 kJ/mol

* * *

# C[C@H](O)[C@H]1[C@@H]2CN[C@@]1(NF)C2
→ C[C@H](O)[C@H]1[C@@H]2CN[C@@]1(F)NC2: barrier 182 ± 3 kJ/mol
→ C[C@H]1CN/C(=N\F)[C@H]1[C@H](C)O: barrier 286 ± 3 kJ/mol
→ C[C@H]1CN/C(=N/F)[C@H]1[C@H](C)O: barrier 336 ± 3 kJ/mol
→ C[C@H](O)C[C@@H]1CN/C(=N/F)C1: barrier 337 ± 3 kJ/mol

* * *

# CCCC1(C)CC=C(O)O1
→ CCCC(C)(O)CC=C=O: barrier 217 ± 2 kJ/mol
→ CCCC1(C)CCC(=O)O1: barrier 227 ± 2 kJ/mol
→ C=C(CCC)CCC(=O)O: barrier 246 ± 2 kJ/mol

* * *

# CC(=N)/C=N/O.CC1=CCC1
→ CC(=N)C(N=O)C1(C)CCC1: barrier 141 ± 3 kJ/mol
→ CC(=N)[C@H](N=O)[C@@H]1CC[C@H]1C: barrier 148 ± 3 kJ/mol

* * *

# CCCC(=S)/C=C/O
→ CCCC(S)=C=CO: barrier 253 ± 2 kJ/mol
→ CCCC(=S)CC=O: barrier 255 ± 2 kJ/mol
→ OC/C=C1/CCCS1: barrier 333 ± 9 kJ/mol
→ C[C@H]1CC(=S)C[C@@H]1O: barrier 378 ± 3 kJ/mol